Easiest reactions found, calculated (gas phase, electronic energies; relative to the pair in contact; products in contact; machine-learned potential, ±5 kJ/mol)

reaction, reaction energy, barrier (kJ/mol)
FC(F)(F)c1ccc(C2=CCC2)cc1.[CH2-]C#N -> CC#N.FC(F)(F)c1ccc([C-]2C=CC2)cc1 | -34 | 55
FC(F)(F)c1ccc(C2=CCC2)cc1.[CH2-]C#N -> N#CCCC/C=[C-]/c1ccc(C(F)(F)F)cc1 | -81 | 148
C[C+](C)C.FC(F)(F)OC1=CCC1 -> CC(C)(C)[C@@]12C[C@@H]1/C2=[O+]/C(F)(F)F.[H][H] | +74 | 165